Easiest reactions found, calculated (gas phase, no zero-point energy; reactants and products apart; closed-shell steps only; machine-learned potential)

Reactions of FC1(Cl)C=CC(=S)C1

| product | barrier (kJ/mol) | reaction energy (kJ/mol) |
|---|---|---|
| FC1=CC(Cl)C(=S)C1 | 204 ± 3 | 33 ± 2 |
| Cl.FC1=CC(=S)C=C1 | 213 ± 2 | 87 ± 2 |
| FC1=CC=C(SCl)C1 | 222 ± 3 | 40 ± 2 |
| F.S=C1C=CC(Cl)=C1 | 252 ± 2 | 64 ± 2 |
| F[C@H]1[C@H]2C(=S)C[C@@]12Cl | 252 ± 2 | 155 ± 2 |
| FC1C=C(Cl)CC1=S | 269 ± 2 | 37 ± 2 |
| FC1(Cl)C=CC(S)=C1 | 276 ± 2 | 45 ± 2 |
| FC1(Cl)C=C=C(S)C1 | 309 ± 2 | 262 ± 2 |
| FSC1=CC=C(Cl)C1 | 325 ± 2 | 72 ± 2 |


Reactions of CC#CCC(=O)SC.c1ccncc1

| product | barrier (kJ/mol) | reaction energy (kJ/mol) |
|---|---|---|
| CSC(=O)CC1=C(C)[C@H]2C=C[C@@H]1N=C2 | 150 ± 4 | -57 ± 4 |
| CC#C/C=C(\OC1C=NC=CC1)SC | 243 ± 4 | 149 ± 4 |


Reactions of O=C1NC(O)/C1=C\Cl

| product | barrier (kJ/mol) | reaction energy (kJ/mol) |
|---|---|---|
| NC(=O)/C(C=O)=C/Cl | 185 ± 2 | -79 ± 2 |
| N=C(O)/C(C=O)=C/Cl | 212 ± 3 | -23 ± 2 |
| N=CO.O=C=C=CCl | 257 ± 2 | 154 ± 2 |
| O.O=C1N=C/C1=C\Cl | 261 ± 2 | 114 ± 2 |
| OC1=NC(O)/C1=C\Cl | 276 ± 2 | 70 ± 2 |


Reactions of CC1=NN(C=O)CO1

| product | barrier (kJ/mol) | reaction energy (kJ/mol) |
|---|---|---|
| CC1[N-][N+](C=O)=CO1 | 308 ± 3 | 176 ± 2 |
| C=C1NN(C=O)CO1 | 355 ± 2 | 80 ± 2 |
| CC1=NOC=NCO1 | 358 ± 2 | 162 ± 2 |
| C=C=NN(C=O)CO | 359 ± 2 | 143 ± 2 |
| CN1[C]OCN1C=O | 359 ± 2 | 185 ± 2 |


Reactions of CSC(=O)Cc1ccncc1.O=CO

| product | barrier (kJ/mol) | reaction energy (kJ/mol) |
|---|---|---|
| CS/C(=C/c1ccncc1)OC(O)O | 178 ± 4 | 77 ± 4 |


Reactions of C=CO.CSC(=O)CCC(=O)O

| product | barrier (kJ/mol) | reaction energy (kJ/mol) |
|---|---|---|
| CSC(O)(CC=O)CCC(=O)O | 106 ± 4 | -43 ± 4 |
| CSC(=O)CCC(O)(O)CC=O | 111 ± 4 | -32 ± 4 |
| CSC(=O)CCC(=O)OC(C)O | 112 ± 4 | -84 ± 4 |
| CS/C(=C/CC(=O)O)OC(C)O | 172 ± 4 | -11 ± 4 |
| C=COC(=O)CCC(=O)O.CS | 188 ± 4 | -3 ± 4 |
| CS/C(=C/CC(=O)O)OCCO | 231 ± 4 | 39 ± 4 |


Reactions of C/C=C1/CCNC1

| product | barrier (kJ/mol) | reaction energy (kJ/mol) |
|---|---|---|
| C/C=C1/[CH-]C[NH2+]C1 | 290 ± 2 | 247 ± 2 |
| C=C(CC)CC=N | 312 ± 9 | 17 ± 2 |
| C=NCC(=C)CC | 312 ± 9 | 52 ± 2 |
| CCC12CCN1C2 | 383 ± 2 | 114 ± 2 |


Reactions of NCOC1(O)N=CCN1

| product | barrier (kJ/mol) | reaction energy (kJ/mol) |
|---|---|---|
| NCO.O=C1N=CCN1 | 153 ± 3 | -5 ± 3 |
| NC=O.OC1=NCCN1 | 177 ± 3 | -49 ± 3 |
| NCOC1=NCC=N1.O | 191 ± 3 | 17 ± 3 |
| C=N.OC1(O)N=CCN1 | 204 ± 3 | 72 ± 3 |
| NCO.OC1=NCC=N1 | 207 ± 3 | 35 ± 3 |
| N=CCNC(=O)OCN | 209 ± 3 | -62 ± 3 |


Reactions of C=C(C=O)[C@H]1C[C@@H]1C

| product | barrier (kJ/mol) | reaction energy (kJ/mol) |
|---|---|---|
| CC1CC=C(C=O)C1 | 213 ± 9 | -98 ± 1 |
| C=C(C=O)C/C=C/C | 261 ± 8 | -25 ± 1 |
| C/C=C/C=C(\C)C=O | 264 ± 1 | -57 ± 1 |
| C=C(C)/C=C(\C)C=O | 270 ± 1 | -45 ± 1 |


Reactions of CSC(=O)CC(N)=O.[N-]=[N+]=N

| product | barrier (kJ/mol) | reaction energy (kJ/mol) |
|---|---|---|
| CSC(=O)CC(N)(O)N=[N+]=[N-] | 99 ± 3 | 11 ± 3 |
| CSC(O)(CC(N)=O)N=[N+]=[N-] | 123 ± 3 | -9 ± 3 |
| CSC(=O)CC1(N)NN=NO1 | 158 ± 3 | 76 ± 3 |
| CSC1(CC(N)=O)N=NNO1 | 197 ± 3 | 130 ± 3 |
| CSC(=O)CC1(N)N=NNO1 | 217 ± 3 | 139 ± 3 |
| CSC(=O)N(CC(N)=O)N=N | 306 ± 3 | -43 ± 3 |
| CSC(=O)CC(N)ON=[N+]=[N-] | 318 ± 3 | 207 ± 3 |
| CN=[N+]=[N-].NC(=O)CC(O)=S | 336 ± 3 | 48 ± 3 |


Reactions of C=C(C)CC(=O)SC.[SiH4]

| product | barrier (kJ/mol) | reaction energy (kJ/mol) |
|---|---|---|
| C=C(C)CC(O[SiH3])SC | 169 ± 3 | -119 ± 3 |
| C=C(C)CC=O.CS[SiH3] | 186 ± 3 | -32 ± 3 |
| CSC(=O)CC(C)(C)[SiH3] | 275 ± 3 | -116 ± 3 |


Reactions of CSC(=O)Cc1ccc(F)cc1.c1cc[nH]c1

| product | barrier (kJ/mol) | reaction energy (kJ/mol) |
|---|---|---|
| CSC(=O)CC1=C[C@H]2[C@H]3C=C[C@H](N3)[C@@]2(F)C=C1 | 178 ± 5 | 102 ± 5 |
| CS[C@](O)(Cc1ccc(F)cc1)[C@H]1C=CN=C1 | 211 ± 5 | 59 ± 5 |